Easiest computed reactions found for CC(=O)O/C=C/CCl, by partner (electronic energies, gas phase; relative to the pair in contact; products in contact; closed-shell steps only; ±3 kJ/mol)

| partner | products | barrier (kJ/mol) | reaction energy (kJ/mol) |
|---|---|---|---|
| methoxide | CC(=O)O/C=C/[CH-]Cl.CO | 5 | -20 |
| acetylium | CC(=O)/[O+]=C(/C)O/C=C/CCl | 6 | 2 |
| hydroperoxide ion | CC(=O)O/C=[C-]/CCl.OO | 14 | -3 |
| cyanide | CC([O-])(C#N)O/C=C/CCl | 21 | -21 |
| methoxymethyl cation | C=C/C=[O+]\C(C)=O.C=O.CCl | 239 | 35 |